Easiest reactions found, calculated (electronic energies, gas phase; relative to separate molecules; products apart, ions in contact; closed-shell steps only)

CC1COCPC1

| product | barrier (kcal/mol) | reaction energy (kcal/mol) |
|---|---|---|
| C=PCC(C)CO | 58 ± 1 | 12 ± 1 |
| C=C(C)CPCO | 80 ± 1 | 11 ± 1 |
| C=PCOCCC | 99 ± 1 | 23 ± 1 |
| CC(C)CP1CO1 | 99 ± 2 | 3 ± 1 |

* * *

NC1(O)CC2=C(CC2)CO1

| product | barrier (kcal/mol) | reaction energy (kcal/mol) |
|---|---|---|
| NC(=O)CC1=C(CO)CC1 | 33 ± 1 | -11 ± 1 |
| C=C1COC(N)(O)CC1=C | 35 ± 1 | -11 ± 1 |
| N.O=C1CC2=C(CC2)CO1 | 39 ± 1 | 3 ± 1 |
| N=C(O)CC1=C(CO)CC1 | 49 ± 1 | 2 ± 1 |
| CC1=C(COC(N)=O)CC1 | 66 ± 1 | -18 ± 1 |
| N/C(O)=C/C1=C(CO)CC1 | 67 ± 1 | 5 ± 1 |

* * *

COC(C=N)CON

| product | barrier (kcal/mol) | reaction energy (kcal/mol) |
|---|---|---|
| CO[C@H]1CON[C@@H]1N | 47 ± 1 | -14 ± 1 |
| C=O.N/C=C/CON | 52 ± 1 | 11 ± 1 |
| CO/C(=C/N)CON | 71 ± 1 | 1 ± 1 |

* * *

N=CC(O)=S.O=CC(F)CF

| product | barrier (kcal/mol) | reaction energy (kcal/mol) |
|---|---|---|
| N/C=C(\O)[S-].[O+]#CC(F)CF | 39 ± 2 | 33 ± 2 |
| FCCF.N=CC(=O)S.[C-]#[O+] | 67 ± 1 | -2 ± 1 |